Lowest calculated barriers found (gas phase, electronic energies; reactants and products apart; closed-shell steps only; machine-learned potential)

OCC(/C=C/Br)CO
* C=O.OC/C=C\CBr, activation energy 200 ± 2 kJ/mol   energy change 84 ± 2 kJ/mol
* C=C(/C=C/Br)CO.O, activation energy 289 ± 2 kJ/mol   energy change 35 ± 2 kJ/mol
* Br.C#CC(CO)CO, activation energy 305 ± 3 kJ/mol   energy change 127 ± 2 kJ/mol
* OC[C@@H]1CO[C@@H]1CBr, activation energy 306 ± 2 kJ/mol   energy change 29 ± 2 kJ/mol
* OC[C@@H]1CO[C@@H](Br)C1, activation energy 315 ± 2 kJ/mol   energy change -62 ± 2 kJ/mol
* OC[C@@H]1CO[C@H](Br)C1, activation energy 318 ± 2 kJ/mol   energy change -61 ± 2 kJ/mol
C#CC(C)C=C.C=C(N)C(=O)O
* C=CC(C)C1=CC/C(=C(/[O-])O)[NH2+]1, activation energy 108 ± 4 kJ/mol   energy change -48 ± 4 kJ/mol
* C=CC(C)/C=C/OC(=O)C(=C)N, activation energy 156 ± 4 kJ/mol   energy change -105 ± 4 kJ/mol
O=C1NC2(OC=C2O)C1=O
* O=C/C(O)=C1/NC(=O)C1=O, activation energy 75 ± 3 kJ/mol   energy change -147 ± 3 kJ/mol
* O=C1C(O)=NC12OC=C2O, activation energy 270 ± 3 kJ/mol   energy change 59 ± 3 kJ/mol
C=C1C(=O)OCCC1S
* C=C1C(=O)SC1CCO, activation energy 201 ± 3 kJ/mol   energy change 50 ± 3 kJ/mol
* C[C@@]12S[C@@H]1CCOC2=O, activation energy 221 ± 3 kJ/mol   energy change -34 ± 3 kJ/mol
* C=C1[C@@H]2CCO[C@@]1(O)S2, activation energy 231 ± 3 kJ/mol   energy change 102 ± 3 kJ/mol
* CC(=C=O)C(S)CC=O, activation energy 292 ± 3 kJ/mol   energy change 86 ± 3 kJ/mol
* C=C(C=O)C(S)CC=O, activation energy 313 ± 3 kJ/mol   energy change 74 ± 3 kJ/mol
* C=CC(S)C(=C)C(=O)O, activation energy 315 ± 3 kJ/mol   energy change 26 ± 3 kJ/mol
C=C[SiH2]CCC(C)=O
* C=C[Si@@H]1CC[C@H](C)O1, activation energy 178 ± 2 kJ/mol   energy change -137 ± 2 kJ/mol
* CC1=CC[SiH2]C(C)O1, activation energy 188 ± 2 kJ/mol   energy change 11 ± 2 kJ/mol
* CC1=CC[SiH2]CCO1, activation energy 208 ± 2 kJ/mol   energy change 7 ± 2 kJ/mol
* C=C1CC[SiH2]CCO1, activation energy 212 ± 2 kJ/mol   energy change 22 ± 2 kJ/mol
* CC1(O)CC=[SiH]CC1, activation energy 272 ± 2 kJ/mol   energy change 54 ± 2 kJ/mol
* C=C[SiH2]CCC(=C)O, activation energy 292 ± 2 kJ/mol   energy change 53 ± 2 kJ/mol
* C[C@]12CC[Si@H](CC1)O2, activation energy 304 ± 9 kJ/mol   energy change -181 ± 2 kJ/mol
* C=C[SiH2]C/C=C(/C)O, activation energy 309 ± 2 kJ/mol   energy change 38 ± 2 kJ/mol
COCN1CC1SS
* C=NC(COC)SS, activation energy 253 ± 2 kJ/mol   energy change -41 ± 2 kJ/mol